Lowest calculated barriers found (gas phase, no zero-point energy; reactants and products apart; closed-shell steps only; from a machine-learned potential, ±3 kJ/mol)

Reactant: C=CC(C)(CC)C(=C)/C=C/Cl
Product: CC[C@@]1(C)C2=C[C@H](Cl)C[C@H]1C2
Reaction energy: +117 kJ/mol
Barrier: 248 kJ/mol

* * *

Reactant: C=C(S)C(O)N(C)C=O
Product: C/N=C/O.C=C(S)C=O
Reaction energy: +88 kJ/mol
Barrier: 114 kJ/mol

Reactant: C=C(S)C(O)N(C)C=O
Product: CN1[C@@H](O)CC(=S)[C@@H]1O
Reaction energy: +14 kJ/mol
Barrier: 208 kJ/mol

Reactant: C=C(S)C(O)N(C)C=O
Product: C/N=C/OC/C(S)=C/O
Reaction energy: +63 kJ/mol
Barrier: 218 kJ/mol

Reactant: C=C(S)C(O)N(C)C=O
Product: C=C(S)C=O.CNC=O
Reaction energy: +40 kJ/mol
Barrier: 221 kJ/mol

Reactant: C=C(S)C(O)N(C)C=O
Product: C/C(S)=C/O.C=NC=O
Reaction energy: +115 kJ/mol
Barrier: 239 kJ/mol

Reactant: C=C(S)C(O)N(C)C=O
Product: C/N=C/OC/C(S)=C\O
Reaction energy: +83 kJ/mol
Barrier: 246 kJ/mol

Reactant: C=C(S)C(O)N(C)C=O
Product: CN1COCC(=S)C1O
Reaction energy: +78 kJ/mol
Barrier: 250 kJ/mol

Reactant: C=C(S)C(O)N(C)C=O
Product: C/C(S)=C\O.CN=C=O
Reaction energy: +46 kJ/mol
Barrier: 290 kJ/mol

* * *

Reactant: CC/N=C(/Br)C([SiH3])(Cl)C=N
Product: C/C=N/[C@@]1(Br)[C@@H](N)[C@@]1([SiH3])Cl
Reaction energy: +19 kJ/mol
Barrier: 176 kJ/mol

Reactant: CC/N=C(/Br)C([SiH3])(Cl)C=N
Product: C#N.CCN/C(Br)=C(/[SiH3])Cl
Reaction energy: +19 kJ/mol
Barrier: 194 kJ/mol

Reactant: CC/N=C(/Br)C([SiH3])(Cl)C=N
Product: CC/N=C(/Br)C(C=N)[SiH2]Cl
Reaction energy: -192 kJ/mol
Barrier: 217 kJ/mol

Reactant: CC/N=C(/Br)C([SiH3])(Cl)C=N
Product: C/C=N/C(Br)=C(/[SiH3])C=N.Cl
Reaction energy: +10 kJ/mol
Barrier: 221 kJ/mol

Reactant: CC/N=C(/Br)C([SiH3])(Cl)C=N
Product: C/C=N/C(Br)=C(\[SiH3])C=N.Cl
Reaction energy: +10 kJ/mol
Barrier: 233 kJ/mol

Reactant: CC/N=C(/Br)C([SiH3])(Cl)C=N
Product: C=C.N=CC([SiH3])(Cl)C(=N)Br
Reaction energy: +66 kJ/mol
Barrier: 300 kJ/mol

* * *

Reactant: C=C(N)OCOC
Product: COCOC(C)=N
Reaction energy: -52 kJ/mol
Barrier: 249 kJ/mol

Reactant: C=C(N)OCOC
Product: C=C=N.COCO
Reaction energy: +99 kJ/mol
Barrier: 255 kJ/mol

Reactant: C=C(N)OCOC
Product: C=O.CCC(N)=O
Reaction energy: -83 kJ/mol
Barrier: 305 kJ/mol

Reactant: C=C(N)OCOC
Product: C#CN.COCO
Reaction energy: +158 kJ/mol
Barrier: 351 kJ/mol

* * *

Reactant: C#CC1=CCC1.[SiH3]/C=C/CS
Product: [SiH3][C@@H]1[C@@H](CS)C=C=C2CC[C@H]21
Reaction energy: -69 kJ/mol
Barrier: 121 kJ/mol

Reactant: C#CC1=CCC1.[SiH3]/C=C/CS
Product: [SiH3][C@@H]1C=C=C2CC[C@H]2[C@H]1CS
Reaction energy: -48 kJ/mol
Barrier: 124 kJ/mol

Reactant: C#CC1=CCC1.[SiH3]/C=C/CS
Product: C#CC1=CC[C@@H]1[C@@H]([SiH3])CCS
Reaction energy: -91 kJ/mol
Barrier: 139 kJ/mol

Reactant: C#CC1=CCC1.[SiH3]/C=C/CS
Product: C=C=C1CCC1[SiH2]/C=C/CS
Reaction energy: -135 kJ/mol
Barrier: 166 kJ/mol

Reactant: C#CC1=CCC1.[SiH3]/C=C/CS
Product: SC/C=C/[SiH2]C=C=C1CCC1
Reaction energy: -148 kJ/mol
Barrier: 175 kJ/mol

* * *

Reactant: C[C@@]12CP(CS1)C[C@H]2[SiH3]
Product: CC1=CP(CS)CC1[SiH3]
Reaction energy: +73 kJ/mol
Barrier: 271 kJ/mol

Reactant: C[C@@]12CP(CS1)C[C@H]2[SiH3]
Product: C[C-]1CP2CC[SiH2][S+]1C2
Reaction energy: +197 kJ/mol
Barrier: 384 kJ/mol

* * *

Reactant: N#COC1(C=O)C=COC1=O
Product: O=C=NC1C=C(C=O)C(=O)O1
Reaction energy: -164 kJ/mol
Barrier: 55 kJ/mol

Reactant: N#COC1(C=O)C=COC1=O
Product: N#COC(=O)/C(C=O)=C\C=O
Reaction energy: +3 kJ/mol
Barrier: 124 kJ/mol

* * *

Reactant: CC[C@@H]1[C@@H]2OC(=O)N12
Product: CCC(C=O)N=C=O
Reaction energy: -143 kJ/mol
Barrier: 80 kJ/mol

Reactant: CC[C@@H]1[C@@H]2OC(=O)N12
Product: CCC1C=N1.O=C=O
Reaction energy: -45 kJ/mol
Barrier: 163 kJ/mol

* * *

Reactant: N[C@@H]1NCC[C@]1(O)C(=O)Cl
Product: N=CC(O)(CCN)C(=O)Cl
Reaction energy: +34 kJ/mol
Barrier: 216 kJ/mol

Reactant: N[C@@H]1NCC[C@]1(O)C(=O)Cl
Product: N[C@@H]1NCC[C@]1(O)Cl.[C-]#[O+]
Reaction energy: +20 kJ/mol
Barrier: 240 kJ/mol

Reactant: N[C@@H]1NCC[C@]1(O)C(=O)Cl
Product: N.O=C(Cl)C1(O)C=NCC1
Reaction energy: +43 kJ/mol
Barrier: 251 kJ/mol

Reactant: N[C@@H]1NCC[C@]1(O)C(=O)Cl
Product: NC1=C(C(=O)Cl)CCN1.O
Reaction energy: -41 kJ/mol
Barrier: 308 kJ/mol

* * *

Reactant: O=C=C(F)C1=COCO1
Product: O=C1C(F)=C2OCOC12
Reaction energy: +18 kJ/mol
Barrier: 86 kJ/mol

Reactant: O=C=C(F)C1=COCO1
Product: C=[O+][CH-]C(=O)C(F)=C=O
Reaction energy: +132 kJ/mol
Barrier: 154 kJ/mol

Reactant: O=C=C(F)C1=COCO1
Product: O=C1[C@@]2(F)[C@@H]3OCO[C@@]132
Reaction energy: +86 kJ/mol
Barrier: 243 kJ/mol

* * *

Reactant: CC1NO/C(=N/C=O)O1
Product: C/C=[NH+]/[O-].O=C=NC=O
Reaction energy: +61 kJ/mol
Barrier: 98 kJ/mol

Reactant: CC1NO/C(=N/C=O)O1
Product: C[C@@]12NO[C@]1(/N=C\O)O2
Reaction energy: +163 kJ/mol
Barrier: 285 kJ/mol

Reactant: CC1NO/C(=N/C=O)O1
Product: CC(N=O)O/C=N/C=O
Reaction energy: +91 kJ/mol
Barrier: 384 kJ/mol

* * *

Reactant: O=C1OC=NCO1
Product: C=NC=O.O=C=O
Reaction energy: -15 kJ/mol
Barrier: 112 kJ/mol

Reactant: O=C1OC=NCO1
Product: C#N.C=O.O=C=O
Reaction energy: +43 kJ/mol
Barrier: 200 kJ/mol